Lowest calculated barriers found (gas phase, no zero-point energy; products apart; closed-shell steps only)

Reactant: COC1=C=C(C)OCP1C
Product: C=O.CC#C/C(OC)=P/C
Barrier: 141 ± 3 kJ/mol
Reaction energy: 83 ± 3 kJ/mol

Reactant: COC1=C=C(C)OCP1C
Product: C=PC.COC#CC(C)=O
Barrier: 147 ± 3 kJ/mol
Reaction energy: 98 ± 3 kJ/mol

Reactant: COC1=C=C(C)OCP1C
Product: C=O.CC#C/C(OC)=P\C
Barrier: 148 ± 3 kJ/mol
Reaction energy: 74 ± 3 kJ/mol

Reactant: COC1=C=C(C)OCP1C
Product: CC1=C(C)C(=O)P(C)CO1
Barrier: 194 ± 3 kJ/mol
Reaction energy: -217 ± 3 kJ/mol

Reactant: COC1=C=C(C)OCP1C
Product: CC#CC(OC)P(C)C=O
Barrier: 242 ± 3 kJ/mol
Reaction energy: -12 ± 3 kJ/mol

---

Reactant: C/C(S)=C(/C)C(=N)[SiH3]
Product: C=C(S)/C(C)=C(\N)[SiH3]
Barrier: 106 ± 2 kJ/mol
Reaction energy: -1 ± 2 kJ/mol

Reactant: C/C(S)=C(/C)C(=N)[SiH3]
Product: C[C@H]1S[C@]1(C)C(=N)[SiH3]
Barrier: 200 ± 3 kJ/mol
Reaction energy: -16 ± 2 kJ/mol

Reactant: C/C(S)=C(/C)C(=N)[SiH3]
Product: CC(=S)C(C)=C=N.[SiH4]
Barrier: 288 ± 2 kJ/mol
Reaction energy: 98 ± 2 kJ/mol

---

Reactant: C=C(CN)OCON
Product: CC1(CN)NOCO1
Barrier: 247 ± 2 kJ/mol
Reaction energy: -82 ± 2 kJ/mol

Reactant: C=C(CN)OCON
Product: NOCO[C@H]1C[C@H]1N
Barrier: 316 ± 2 kJ/mol
Reaction energy: 55 ± 2 kJ/mol

Reactant: C=C(CN)OCON
Product: C#CCN.NOCO
Barrier: 355 ± 2 kJ/mol
Reaction energy: 126 ± 2 kJ/mol

Reactant: C=C(CN)OCON
Product: C=C=CN.NOCO
Barrier: 372 ± 2 kJ/mol
Reaction energy: 114 ± 3 kJ/mol

Reactant: C=C(CN)OCON
Product: C=COCON.C=N
Barrier: 468 ± 2 kJ/mol
Reaction energy: 100 ± 2 kJ/mol

---

Reactant: C/C(Cl)=C(\C)C(S)Br
Product: Br.C/C(Cl)=C(\C)C=S
Barrier: 135 ± 2 kJ/mol
Reaction energy: 53 ± 2 kJ/mol

Reactant: C/C(Cl)=C(\C)C(S)Br
Product: C[C@H](Cl)[C@]1(C)S[C@@H]1Br
Barrier: 260 ± 9 kJ/mol
Reaction energy: -17 ± 2 kJ/mol

Reactant: C/C(Cl)=C(\C)C(S)Br
Product: C=C=C(C)C(S)Br.Cl
Barrier: 297 ± 2 kJ/mol
Reaction energy: 131 ± 2 kJ/mol

---

Reactant: C=C/C(C)=C(/C)C(N)CO
Product: CC1=CC[C@]1(C)[C@H](N)CO
Barrier: 190 ± 3 kJ/mol
Reaction energy: 26 ± 3 kJ/mol

Reactant: C=C/C(C)=C(/C)C(N)CO
Product: CC1=C(C)C(N)COCC1
Barrier: 271 ± 3 kJ/mol
Reaction energy: -26 ± 3 kJ/mol

Reactant: C=C/C(C)=C(/C)C(N)CO
Product: C=C[C@]1(C)OC[C@@H](N)[C@@H]1C
Barrier: 318 ± 3 kJ/mol
Reaction energy: -41 ± 3 kJ/mol

Reactant: C=C/C(C)=C(/C)C(N)CO
Product: C=C[C@H](C)[C@@]1(C)N[C@@H]1CO
Barrier: 337 ± 3 kJ/mol
Reaction energy: 53 ± 3 kJ/mol

---

Reactant: CC(O)P(C)C=O
Product: C/P=C/O.CC=O
Barrier: 122 ± 2 kJ/mol
Reaction energy: 86 ± 2 kJ/mol

Reactant: CC(O)P(C)C=O
Product: C[C@H]1O[C@@H](O)P1C
Barrier: 207 ± 2 kJ/mol
Reaction energy: 31 ± 2 kJ/mol

Reactant: CC(O)P(C)C=O
Product: CC=P(C)(O)C=O
Barrier: 256 ± 2 kJ/mol
Reaction energy: 28 ± 2 kJ/mol

Reactant: CC(O)P(C)C=O
Product: C=CP(C)C=O.O
Barrier: 292 ± 2 kJ/mol
Reaction energy: 53 ± 2 kJ/mol

---

Reactant: C[C@H]([Si@@H](C)C=S)[C@](O)(F)Br
Product: Br.C[C@@H](C(=O)F)[Si@@H](C)C=S
Barrier: 92 ± 3 kJ/mol
Reaction energy: -6 ± 3 kJ/mol

Reactant: C[C@H]([Si@@H](C)C=S)[C@](O)(F)Br
Product: C[C@@H]1[Si@@H](C)[C@@H](S)O[C@@]1(F)Br
Barrier: 157 ± 3 kJ/mol
Reaction energy: -18 ± 3 kJ/mol

Reactant: C[C@H]([Si@@H](C)C=S)[C@](O)(F)Br
Product: C[C@@H]1[Si@@H](C)[C@H](S)O[C@@]1(F)Br
Barrier: 173 ± 3 kJ/mol
Reaction energy: -21 ± 3 kJ/mol

Reactant: C[C@H]([Si@@H](C)C=S)[C@](O)(F)Br
Product: C[C@@H](C(=O)Br)[Si@@H](C)C=S.F
Barrier: 182 ± 3 kJ/mol
Reaction energy: -1 ± 3 kJ/mol

Reactant: C[C@H]([Si@@H](C)C=S)[C@](O)(F)Br
Product: C[C@H](/[Si](C)=C\S)[C@](O)(F)Br
Barrier: 236 ± 9 kJ/mol
Reaction energy: 66 ± 3 kJ/mol

Reactant: C[C@H]([Si@@H](C)C=S)[C@](O)(F)Br
Product: C/C(=C(\O)Br)[SiH](C)C=S.F
Barrier: 245 ± 3 kJ/mol
Reaction energy: 75 ± 3 kJ/mol

---

Reactant: CCCC(=S)CNSC
Product: CCC/C(S)=C\NSC
Barrier: 227 ± 3 kJ/mol
Reaction energy: 0 ± 3 kJ/mol

Reactant: CCCC(=S)CNSC
Product: CC/C=C(\S)CNSC
Barrier: 265 ± 3 kJ/mol
Reaction energy: 16 ± 3 kJ/mol

Reactant: CCCC(=S)CNSC
Product: C=CC.CSNCC=S
Barrier: 265 ± 3 kJ/mol
Reaction energy: 124 ± 3 kJ/mol

---

Reactant: O=C=C1CC1(F)N=S
Product: C=C1C(=O)SN=C1F
Barrier: 41 ± 9 kJ/mol
Reaction energy: -293 ± 9 kJ/mol

Reactant: O=C=C1CC1(F)N=S
Product: O=C=C1CC(F)=NS1
Barrier: 64 ± 9 kJ/mol
Reaction energy: -216 ± 9 kJ/mol

Reactant: O=C=C1CC1(F)N=S
Product: FC1=NSOC#CC1
Barrier: 130 ± 9 kJ/mol
Reaction energy: 37 ± 9 kJ/mol

---

Reactant: C=CC(=C=N)C1C=CC1
Product: C=C/C=C/C(=C=N)C=C
Barrier: 124 ± 3 kJ/mol
Reaction energy: -53 ± 3 kJ/mol

Reactant: C=CC(=C=N)C1C=CC1
Product: C/C=C(\C#N)C1C=CC1
Barrier: 163 ± 3 kJ/mol
Reaction energy: -114 ± 3 kJ/mol

Reactant: C=CC(=C=N)C1C=CC1
Product: C[C@H]1C(=C=N)[C@H]2C=C[C@@H]12
Barrier: 245 ± 3 kJ/mol
Reaction energy: 33 ± 3 kJ/mol

Reactant: C=CC(=C=N)C1C=CC1
Product: C=CC/C=C(/C#N)C=C
Barrier: 261 ± 3 kJ/mol
Reaction energy: -140 ± 3 kJ/mol

---

Reactant: CC(C)C(C)(C)C(Cl)CN
Product: CC(C)C(C)(C)/C=C/N.Cl
Barrier: 220 ± 3 kJ/mol
Reaction energy: 60 ± 3 kJ/mol

Reactant: CC(C)C(C)(C)C(Cl)CN
Product: CC(C)C(C)(C)[C-](Cl)C[NH3+]
Barrier: 287 ± 3 kJ/mol
Reaction energy: 272 ± 3 kJ/mol

---

Reactant: CCC(CN)/C(C)=N/C
Product: C=N.CC/C=C(/C)NC
Barrier: 182 ± 3 kJ/mol
Reaction energy: 114 ± 3 kJ/mol

Reactant: CCC(CN)/C(C)=N/C
Product: CC[C@H]1CN[C@@]1(C)NC
Barrier: 242 ± 3 kJ/mol
Reaction energy: 47 ± 3 kJ/mol

Reactant: CCC(CN)/C(C)=N/C
Product: C=C.CN/C(C)=C/CN
Barrier: 251 ± 3 kJ/mol
Reaction energy: 128 ± 3 kJ/mol

Reactant: CCC(CN)/C(C)=N/C
Product: C=C(CC)/C(C)=N/C.N
Barrier: 283 ± 3 kJ/mol
Reaction energy: 51 ± 3 kJ/mol